Calculated reactions (gas phase, no zero-point energy; relative to the pair in contact; products in contact; machine-learned potential, ±3 kJ/mol)

C=CC(C)=[C:1]=O.[O-][N+]([O-])=[CH2:2]>>C=C/C(C)=[C:1](/[O-])[CH2:2][N+](=O)[O-]
formed C1–C2
Ea = 3 kJ/mol   ΔE = -134 kJ/mol

CC(=C=O)C=[CH2:1].[O-][N+]([O-])=[CH2:2]>>CC(=C=O)C=[CH-:1].O=[N+]([O-])[CH3:2]
broken C1–H3; formed H3–C2
Ea = 139 kJ/mol   ΔE = 137 kJ/mol